Isomers, calculated energies in kcal/mol (gas phase, no zero-point energy; best shapes found; ±0.6 kcal/mol)

| isomer | energy |
|---|---|
| CC1(C(=O)NO)CS1 | 0.0 |
| C/C(=C/S)C(=O)NO | 0.8 |
| C=C(CS)C(=O)NO | 4.3 |
| C[C@]12S[C@H]1[C@@]2(O)NO | 46.6 |